Computed reactions, easiest found (electronic energies, gas phase; products apart; closed-shell steps only)

{"reactant": "C=C=C=C1CCCON1C", "reactions_ev": [{"product": "CC#CC1=CCCON1C", "barrier": 2.61, "reaction_energy": -0.43, "error": 0.03, "type": "[1,5] hydrogen shift"}, {"product": "C=C=C=C(CCCO)N=C", "barrier": 2.82, "reaction_energy": -0.83, "error": 0.04}]}

{"reactant": "CN/C(C#CS)=C(\\C=O)[SiH2]C", "reactions_ev": [{"product": "CNC1=C(C=O)[SiH2]/C1=C(/C)S", "barrier": 2.64, "reaction_energy": -0.48, "error": 0.03}, {"product": "CO/C=C(/[SiH2]C)C(=N)C#CS", "barrier": 3.51, "reaction_energy": 0.88, "error": 0.04, "type": "[1,5] shift of a group"}, {"product": "C.C[SiH2]C(=C=O)C(=N)C#CS", "barrier": 3.85, "reaction_energy": 0.56, "error": 0.03, "type": "loss of methane"}]}

{"reactant": "CC(=N)[C@]1(C)[C@H](C=O)ON1C", "reactions_ev": [{"product": "CC1=N[C@@H](O)[C@@H]2ON(C)[C@]12C", "barrier": 1.71, "reaction_energy": -0.5, "error": 0.03}, {"product": "C=NOC(C=O)/C(C)=C(/C)N", "barrier": 1.72, "reaction_energy": -0.51, "error": 0.03}, {"product": "C/N=C(\\C)C(C)=N.O=CC=O", "barrier": 1.78, "reaction_energy": -1.17, "error": 0.09, "type": "retro-[2+2] cycloaddition"}, {"product": "C=C1N[C@@H](O)[C@@H]2ON(C)[C@]12C", "barrier": 2.03, "reaction_energy": -0.32, "error": 0.03}, {"product": "C=C(C(C)=N)N(C)O/C=C/O", "barrier": 2.8, "reaction_energy": 0.45, "error": 0.03}]}

{"reactant": "C#CC(O)(O)C#C", "reactions_ev": [{"product": "C#CC(=O)C#C.O", "barrier": 1.97, "reaction_energy": 0.18, "error": 0.01, "type": "loss of water"}, {"product": "C#C.C#CC(=O)O", "barrier": 2.82, "reaction_energy": -0.19, "error": 0.01, "type": "loss of acetylene"}, {"product": "C#CC(O)=C=CO", "barrier": 2.83, "reaction_energy": -0.23, "error": 0.01, "type": "[1,3] shift of a group"}, {"product": "C#CC1(O)C=C1O", "barrier": 3.21, "reaction_energy": 0.49, "error": 0.01}]}